Calculated reactions and barriers (gas phase, electronic energies; reactants and products apart; closed-shell steps only)

reactant: C[CH:1]1[CH2:2][N:3]1[O:4]C=[O:5]
product: C[CH:1]([N:3]=[CH2:2])[O:5]C=[O:4]
bonds: broken C1–C2, N3–O4; formed C1–O5
reaction energy: -184 ± 2 kJ/mol
barrier: 183 ± 2 kJ/mol

reactant: CC1[CH2:1][N:2]1[O:3]C=[O:4]
product: C(=[O:3])[OH:4].CC1[CH:1]=[N:2]1
bonds: broken C1–H5, N2–O3; formed O4–H5
reaction energy: -39 ± 2 kJ/mol
barrier: 188 ± 2 kJ/mol

reactant: C[CH:1]1C[N:2]1[O:3]C=[O:4]
product: C(=[O:3])[OH:4].C[C:1]1=[N:2]C1
bonds: broken C1–H5, N2–O3; formed O4–H5
reaction energy: -60 ± 2 kJ/mol
barrier: 189 ± 2 kJ/mol

reactant: C[CH:1]1C=C(CCl)[O:2]1
product: C/[CH:1]=C/C(CCl)=[O:2]
bonds: broken C1–O2
reaction energy: -105 ± 2 kJ/mol
barrier: 107 ± 2 kJ/mol

reactant: C[CH:1]1C=C([CH2:2][Cl:3])O1
product: C[C:1]1=CC(=[CH2:2])O1.[ClH:3]
bonds: broken C1–H4, C2–Cl3; formed Cl3–H4
reaction energy: +62 ± 2 kJ/mol
barrier: 255 ± 2 kJ/mol

reactant: C[CH:1]1[CH:2]=[C:3](CCl)[O:4]1
product: C[CH:1]=[O:4].ClC[C:3]#[CH:2]
bonds: broken C1–C2, C3–O4
reaction energy: +82 ± 2 kJ/mol
barrier: 322 ± 2 kJ/mol

reactant: CC1C=[C:1]([CH2:2]Cl)[O:3]1
product: CC(C=[C:1]=[CH:2]Cl)[OH:3]
bonds: broken C1–O3, C2–H4; formed O3–H4
reaction energy: +13 ± 2 kJ/mol
barrier: 348 ± 2 kJ/mol

reactant: C[C@]1(F)C[C@@:1]([NH2:2])([Cl:3])O1
product: CC1(F)C[C:1](=[NH:2])O1.[ClH:3]
bonds: broken C1–Cl3, N2–H4; formed Cl3–H4
reaction energy: +35 ± 2 kJ/mol
barrier: 85 ± 2 kJ/mol

reactant: C[C@:1]1(F)[CH2:2][C@@:3](N)(Cl)[O:4]1
product: C[C:1](F)=[O:4].N[C:3](Cl)=[CH2:2]
bonds: broken C1–C2, C3–O4
reaction energy: +14 ± 2 kJ/mol
barrier: 152 ± 2 kJ/mol

reactant: C[C@:1]1(F)[CH2:2][C@@:3](N)(Cl)[O:4]1
product: C[C:1](F)=[CH2:2].N[C:3](Cl)=[O:4]
bonds: broken C1–O4, C2–C3
reaction energy: -4 ± 2 kJ/mol
barrier: 213 ± 2 kJ/mol

reactant: C[C@@:1]1([F:2])O[C@](N)(Cl)[CH2:3]1
product: C[C:1]1=[CH:3]C(N)(Cl)O1.[FH:2]
bonds: broken C1–F2, C3–H4; formed F2–H4
reaction energy: +116 ± 2 kJ/mol
barrier: 245 ± 2 kJ/mol

reactant: C1C2N1O[C:3]2=[CH2:2].CN1[C@@H]([OH:1])[C@H]1O
product: CN1[C@@H]([O:1][C@:3]2([CH3:2])ON3C[C@H]32)[C@H]1O
bonds: broken O1–H4; formed O1–C3, H4–C2
reaction energy: -101 ± 4 kJ/mol
barrier: 191 ± 4 kJ/mol

reactant: Cl[C@H]1C[C:2](=[O:3])[C@@H]1OC[NH2:1]
product: Cl[C@H]1C[C@@:2]2([OH:3])[C@@H]1OC[NH:1]2
bonds: broken N1–H4; formed N1–C2, O3–H4
reaction energy: -21 ± 3 kJ/mol
barrier: 156 ± 3 kJ/mol

reactant: NCO[C@H:1]1[C:2](=O)[CH2:3][C@@H:4]1Cl
product: Cl[CH:4]=[CH2:3].NCO[CH:1]=[C:2]=O
bonds: broken C1–C4, C2–C3
reaction energy: +152 ± 3 kJ/mol
barrier: 226 ± 3 kJ/mol

reactant: NCO[C@H:1]1[C:2](=O)[CH2:3][C@@H:4]1Cl
product: NCO/[CH:1]=[CH:4]/Cl.O=[C:2]=[CH2:3]
bonds: broken C1–C2, C3–C4
reaction energy: +97 ± 3 kJ/mol
barrier: 245 ± 3 kJ/mol

reactant: NCO[C@H:1]1C(=O)C[C@@H:2]1[Cl:3]
product: NCO[C:1]1=[CH:2]CC1=O.[ClH:3]
bonds: broken C1–H4, C2–Cl3; formed Cl3–H4
reaction energy: +55 ± 3 kJ/mol
barrier: 259 ± 3 kJ/mol

reactant: NCO[C@H]1C(=O)[CH2:1][C@@H:2]1[Cl:3]
product: NCOC1C(=O)[CH:1]=[CH:2]1.[ClH:3]
bonds: broken C1–H4, C2–Cl3; formed Cl3–H4
reaction energy: +81 ± 3 kJ/mol
barrier: 277 ± 3 kJ/mol

reactant: C1=[N:1][CH2:2]C2=C1OCC2
product: c1c2c([cH:2][nH:1]1)CCO2
bonds: broken C2–H3; formed N1–H3
reaction energy: -48 ± 2 kJ/mol
barrier: 142 ± 2 kJ/mol

reactant: C1=N[CH2:1][C:2]2=C1OCC2
product: C1=C2OCC[CH:2]2[CH:1]=N1
bonds: broken C1–H3; formed C2–H3
reaction energy: +14 ± 2 kJ/mol
barrier: 143 ± 2 kJ/mol

reactant: C1=NC[C:1]2=C1[O:2][CH2:3]C2
product: C1=NC[C:1]2(C[CH2:3]2)C1=[O:2]
bonds: broken O2–C3; formed C1–C3
reaction energy: -21 ± 2 kJ/mol
barrier: 219 ± 9 kJ/mol

reactant: CC1C(=[C:4]=O)[O:3][CH2:2]C=[CH:1]1
product: C[C@@H]1C(=[O:3])[C:4](=O)[C@@H:1]1C=[CH2:2]
bonds: broken C2–O3; formed C1–C4
reaction energy: -31 ± 2 kJ/mol
barrier: 138 ± 2 kJ/mol

reactant: CC1[CH:1]=C[CH2:2]O[C:3]1=[C:4]=O
product: C[C@H]1[C@H:1]2C=[CH:2]O[C@@:3]12[CH:4]=O
bonds: broken C2–H5; formed C1–C3, C4–H5
reaction energy: -24 ± 2 kJ/mol
barrier: 261 ± 9 kJ/mol

reactant: C[CH:1]1C=CCO[C:2]1=[C:3]=O
product: C[C:1]1=[CH:2]OCC=C1.[O+]#[C-:3]
bonds: broken C1–H4, C2–C3; formed C2–H4
reaction energy: -58 ± 2 kJ/mol
barrier: 265 ± 2 kJ/mol

reactant: C(=[C:3]1OCC=C[CH:2]1[CH3:1])=[O:4]
product: C(#[C:3]OC/C=C\[CH:2]=[CH2:1])[OH:4]
bonds: broken C1–H5, C2–C3; formed O4–H5
reaction energy: +217 ± 2 kJ/mol
barrier: 303 ± 2 kJ/mol

reactant: C[CH:1]1C=CC[O:2][C:3]1=C=O
product: C[C:1](/C=C\C[OH:2])=[C:3]=C=O
bonds: broken C1–H4, O2–C3; formed O2–H4
reaction energy: +59 ± 2 kJ/mol
barrier: 335 ± 2 kJ/mol

reactant: CCC(=O)/C(=N/C(N)=[N:2]/C)[SH:1]
product: CCC(=O)C(/N=C(/N)[NH:2]C)=[S:1]
bonds: broken S1–H3; formed N2–H3
reaction energy: -36 ± 3 kJ/mol
barrier: 5 ± 3 kJ/mol